Calculated reactions, lowest barriers found (gas phase, electronic energies; products apart, ions in contact; closed-shell steps only; from a machine-learned potential)

C=C([O-])Cc1ccco1

| product | barrier (kcal/mol) | reaction energy (kcal/mol) | kind |
|---|---|---|---|
| [CH2-]/C(O)=C\c1ccco1 | 40 ± 1 | +15 ± 1 | [1,3] hydrogen shift |
| C=C([CH2-])Oc1ccco1 | 61 ± 1 | +40 ± 1 | [1,3] shift of a group |
| [CH-]=C(O)Cc1ccco1 | 62 ± 1 | +42 ± 1 | [1,3] hydrogen shift |
| C=C(O)Cc1cc[c-]o1 | 72 ± 1 | +30 ± 1 | hydrogen shift |
| C=C(O)Cc1c[c-]co1 | 79 ± 1 | +36 ± 1 | hydrogen shift |
| [CH-]=COC1=COC(=C)C1 | 86 ± 1 | +68 ± 1 | shift of a group |


C=C[C@H](C)[C@H](C)C(C)(C)N

| product | barrier (kcal/mol) | reaction energy (kcal/mol) | kind |
|---|---|---|---|
| C=CC(C)CC.CC(C)=N | 100 ± 1 | +12 ± 1 |  |


CSC(C)C#CCS

| product | barrier (kcal/mol) | reaction energy (kcal/mol) | kind |
|---|---|---|---|
| C=S.CC=C=CCS | 43 ± 1 | +26 ± 1 |  |
| CSC(C)/C=C1\CS1 | 61 ± 1 | -9 ± 1 |  |
| C=C=C(S)C(C)SC | 64 ± 2 | -3 ± 1 | [1,3] shift of a group |


C/C([O-])=C/C(C)(C)C

| product | barrier (kcal/mol) | reaction energy (kcal/mol) | kind |
|---|---|---|---|
| [CH2-]/C(O)=C/C(C)(C)C | 51 ± 1 | +34 ± 1 | [1,3] hydrogen shift |
| C.CC(C)(C)C#C[O-] | 70 ± 1 | +23 ± 1 | loss of methane |
| C=C(C)C.[CH-]=C(C)O | 73 ± 1 | +60 ± 1 |  |
| C/C(O)=[C-]/C(C)(C)C | 101 ± 1 | +49 ± 1 |  |


CC1C=NOC(=O)C(=O)C1=O

| product | barrier (kcal/mol) | reaction energy (kcal/mol) | kind |
|---|---|---|---|
| CC1C=NC(=O)C1=O.O=C=O | 41 ± 2 | -62 ± 1 | loss of carbon dioxide |
| CC1C=NOC(=O)C1=O.[C-]#[O+] | 41 ± 1 | -6 ± 1 | loss of carbon monoxide |
| C[C@H]1C(=O)C(=C=O)O[C@@H]1N=O | 52 ± 1 | +28 ± 1 | [3,3] sigmatropic shift |
| C/C(=C/N=O)C(=O)C(=O)C=O | 61 ± 1 | +28 ± 1 |  |
| CC1C(=N)OC(=O)C(=O)C1=O | 62 ± 1 | -40 ± 1 |  |


CSC/C([O-])=C/N(C)C

| product | barrier (kcal/mol) | reaction energy (kcal/mol) | kind |
|---|---|---|---|
| CS[CH-]/C(O)=C/N(C)C | 44 ± 1 | +21 ± 1 | [1,3] hydrogen shift |
| C=C([O-])C=[N+](C)C.C[S-] | 55 ± 2 | +53 ± 2 | dissociation |
| CO/C(=C\N(C)C)C[S-] | 59 ± 1 | +9 ± 1 | [1,4] shift of a group |
| CN(C)/C=C1/CO1.C[S-] | 66 ± 1 | +42 ± 1 |  |